Isomers by computed energy, eV (electronic energies, gas phase; best shapes found; from a machine-learned potential, ±0.02 eV)

isomer,energy
CC1=CSSC=N1,0.00
C=C1CSSC=N1,0.10
C/C(C=S)=N/C=S,0.81
[C-]#[N+]/C(C)=C\SS,0.87

---

isomer,energy
CBCOCCCC,0.00
CBC(CC)COC,0.11
CBC(CCC)OC,0.13

---

isomer,energy
CC1=CNC(C)(Br)NC1=O,0.00
CC1=CNC(C)(Br)OC1=N,0.82
CC(=O)N/C(Br)=C(/C)C=N,1.10
CC1=CNC(C)([O-])[NH+]=C1Br,1.75
CC(=N)O/C(Br)=C(/C)C=N,1.90
CC1=CN[C@]2(C)N[C@@]1(Br)O2,2.05

---

isomer,energy
O=C=CBC1=CC1,0.00
O=C1CBC2=C1C2,0.74
O=C1CB2[C@H]3C[C@@]213,0.99
C[BH-]1C2=CC12C#[O+],1.36
OC1=CBC2=C1C2,1.40
[OH+]=C1C[B-]2=C3CC213,2.10

---

isomer,energy
CC(=N)/C=C1/CON1,0.00
C/C=N/CC1=NOC1,0.00
C[C@H]1N[C@@H]1C1=NOC1,0.43
C[CH-]/[NH+]=C/C1=NOC1,0.87

---

isomer,energy
CC1COC=C1C=S,0.00
S/C=C1/CC=COC1,0.36
S=C=C1CCCOC1,0.49
C=C1COC/C1=C/S,0.56
CC1COCC1=C=S,0.60
S=C[C@]12COC[C@H]1C2,0.63

---

isomer,energy
N=CC(=O)C=C=O,0.00
O=C1C=C([O-])C=[NH+]1,0.11
O=C1N[C@H]2C(=O)[C@@H]12,1.20

---

isomer,energy
CC1(F)C=C(O)CC1,0.00
CCC(=O)/C=C(\C)F,0.27
CCC(O)=C=C(C)F,1.49

---

isomer,energy
C=C(C)/C(C)=C1\CN1C,0.00
C=C(C)C#CCN(C)C,0.11
CC(C)=C=C=CN(C)C,0.22
CC1=CC/1=C/CN(C)C,1.11

---

isomer,energy
CC1=CCCN1CN,0.00
C[C@H]1[C@H]2CCN1CN2,0.08
CC1=[N+](CN)[CH-]CC1,1.40